[1,3] hydrogen shift: 25 computed examples (gas phase, electronic energies; closed-shell steps only; from a machine-learned potential, ±0.6 kcal/mol)

reaction energy, barrier in kcal/mol
- C[C@@H]1O[C@H](N)CCC1=O → C[C@@H]1O[C@H](N)CC=C1O: 9, 74
- CC(Cl)C(=O)[O-] → C/C(Cl)=C(/[O-])O: 25, 50
- O=C(F)[C@@H]1CN[C@H](S)C1=O → O=C1/C(=C(\O)F)CNC1S: 7, 69
- CC(C)(F)C(C)(N)S → CC(C)(F)C(C)([NH3+])[S-]: 17, 29
- C#CCC(C)C(=O)[O-] → C#CC/C(C)=C(\[O-])O: 25, 57
- NN1C[C@@H]2CCC(=S)[C@@H]21 → NN1CC2CCC(S)=C21: 12, 69
- C=C[C@@H](C=O)[C@@](O)(CO)CS → C=C/C(=C\O)C(O)(CO)CS: 3, 73
- O=C([O-])CCc1ccc(Cl)cc1 → [O-]/C(O)=C\Cc1ccc(Cl)cc1: 22, 55
- C[BH2-]/[NH+]=C/S(C)(=O)=O → CBNCS(C)(=O)=O: -44, 24
- CC(C(=O)[O-])[N+](=O)[O-] → CC(C(=O)O)=[N+]([O-])[O-]: -6, 42
- CC(C(=O)[O-])C(F)F → C/C(=C(\[O-])O)C(F)F: 17, 50
- COc1ccc(CCC(=O)[O-])cc1 → COc1ccc(C/C=C(\[O-])O)cc1: 23, 55
- C#CC(Cc1ccc(OC)cc1)C(=O)[O-] → C#C/C(Cc1ccc(OC)cc1)=C(/[O-])O: 9, 46
- COC(=O)CCC(=O)[O-] → CO/C(O)=C\CC(=O)[O-]: 32, 79
- C=NC(C)C(=O)CN → C=N/C(C)=C(/O)CN: 2, 68
- Cc1ccc(CCC(=O)[O-])cc1 → Cc1ccc(C/C=C(\[O-])O)cc1: 22, 55
- CSC(C)C(=O)[O-] → CS/C(C)=C(/[O-])O: 17, 51
- CC(C(=O)[O-])C1CCC1 → C/C(=C(\[O-])O)C1CCC1: 24, 54
- O=C([O-])CCCF → [O-]/C(O)=C\CCF: 25, 53
- CNSC(N)/C=N\CS → CNSC(N)/C=[NH+]\C[S-]: 20, 33
- C=C1NCNCO1 → CC1=NCNCO1: -16, 53
- C[BH2-]/[NH+]=C/S(C)(=O)=O → C=S(=O)(O)/C=[NH+]/[BH2-]C: 46, 64
- Nc1nc[nH]c1O → Nc1ncn[c-]1[OH2+]: 61, 72
- O=C([O-])CCC(F)F → [O-]/C(O)=C\CC(F)F: 22, 55
- C#CCC(N)C(=O)[O-] → C#CC/C(N)=C(/[O-])O: 28, 59